Loss of isocyanic acid, calculated barrier and reaction energy (gas phase, no zero-point energy; products apart; closed-shell steps only; ±3 kJ/mol)

barrier, reaction energy in kJ/mol
- C[C@@]12C[C@@H]1[C@@H]2COC#N → C=C1[C@H]2C[C@@]12C.N=C=O: 185, -12
- C/C(=N\OC#N)C(C)N → CC(=N)C(C)=N.N=C=O: 204, -190
- CCSC=C=CC(N)=O → C#CCSCC.N=C=O: 265, +92
- CCSC=C=CC(N)=O → C=C=CSCC.N=C=O: 332, +81